Computed activation energies (gas phase, no zero-point energy; relative to separate molecules; from a machine-learned potential, ±3 kJ/mol)

reaction, barrier (kJ/mol)
CN(O)COC(N)Cl>>CN(O)COC=N.Cl  76
CN(O)COC(N)Cl>>C/N=C\OC(N)Cl.O  274
CN(O)COC(N)Cl>>C/N=C/OC(N)Cl.O  274
CN(O)COC(N)Cl>>C=NCOC(N)Cl.O  276
CC(=N)SP.COCN=C=O>>C=C(NC(=O)NCOC)SP  99
CC(=N)SP.COCN=C=O>>COC/N=C(O)\N=C(/C)SP  168
CC(=N)SP.COCN=C=O>>COCN(C=O)PSC(C)=N  209
CC(=N)SP.COCN=C=O>>COC/N=C(/O)PSC(C)=N  250
CN(C)CS.N=C=C(Cl)CO>>C[NH+](C)C[S-].N=C=C(Cl)CO  166
CN(C)CS.N=C=C(Cl)CO>>CN(C)CSC(=N)C(Cl)CO  175
CNSCC(O)(Cl)Br>>Br.CNSCC(=O)Cl  117
CNSCC(O)(Cl)Br>>CNSCC(=O)Br.Cl  149
CNSCC(O)(Cl)Br>>CNS/C=C(\O)Br.Cl  211
CNSCC(O)(Cl)Br>>C=C(O)Br.CNSCl  227